[R]CC(=O)SC with cyanide (addition): calculated barriers for 18 substituents R (gas phase, electronic energies; relative to the pair in contact; lowest routes found; ±0.7 kcal/mol)

R = vinyl: C=CCC(=O)SC.[C-]#N → C=CCC([O-])(C#N)SC

| R | barrier relative to R = H (kcal/mol) | reaction energy (kcal/mol) |
|---|---|---|
| chloro | -4.1 | -8.4 |
| bromo | -4.1 | -7.5 |
| cyanomethyl | -2.2 | -5.9 |
| aminomethyl | -2.0 | -5.5 |
| amino | -1.9 | -5.5 |
| ethyl | -1.1 | -3.8 |
| vinyl | -0.8 | -3.5 |
| 4-cyanophenyl | -0.6 | -4.9 |
| acetoxy | -0.5 | -5.5 |
| 4-chlorophenyl | -0.4 | -4.6 |
| 4-methylphenyl | -0.3 | -4.5 |
| H | 0.0 | -3.3 |
| cyclobutyl | +0.2 | -3.0 |
| isopropenyl | +0.4 | -3.9 |
| cyclopropyl | +0.6 | -3.0 |
| 2-furyl | +0.6 | -3.7 |
| phenyl | +0.7 | -4.0 |
| propargyl | +2.3 | -4.1 |
(R = H: 7.6 kcal/mol)